Easiest reactions found, calculated (electronic energies, gas phase; reactants and products apart; closed-shell steps only; machine-learned potential)

Start: CC#CNC#N.O=C(F)OOP

| product | barrier (kcal/mol) | reaction energy (kcal/mol) | kind |
|---|---|---|---|
| CC(=C=NC#N)C(O)(F)OOP | 31.2 ± 0.8 | -16.9 ± 0.8 | addition |
| C/C(F)=C(\NC#N)C(=O)OOP | 47.1 ± 0.8 | -36.3 ± 0.8 |  |

---

Start: C=CSC(F)F

| product | barrier (kcal/mol) | reaction energy (kcal/mol) | kind |
|---|---|---|---|
| C=C[S+](F)[CH-]F | 71.2 ± 0.5 | +46.7 ± 0.4 | [1,2] shift of a group |
| F[CH-]/[S+]=C\CF | 75.7 ± 0.4 | +44.0 ± 0.4 | [1,4] shift of a group |
| C=CF.FC=S | 79.5 ± 0.4 | +22.0 ± 0.4 |  |
| C#C.FC(F)S | 89.5 ± 0.4 | +37.0 ± 0.4 | loss of acetylene |

---

Start: FC12O[PH]1=C2Br

| product | barrier (kcal/mol) | reaction energy (kcal/mol) | kind |
|---|---|---|---|
| O=C(F)C(=P)Br | 21.2 ± 0.4 | -15.3 ± 0.4 |  |
| FC1=[O+][P-]C1Br | 40.3 ± 0.4 | +25.1 ± 2.0 |  |
| FC#CBr.O=P | 74.2 ± 0.5 | +56.4 ± 0.4 |  |

---

Start: COC(C)(N)C1(C)CC1

| product | barrier (kcal/mol) | reaction energy (kcal/mol) | kind |
|---|---|---|---|
| CC(=N)C1(C)CC1.CO | 51.1 ± 0.6 | +13.5 ± 0.6 | loss of methanol |
| CC(=O)C1(C)CC1.CN | 75.3 ± 0.6 | +3.5 ± 0.6 | loss of methylamine |
| C=C(OC)C1(C)CC1.N | 75.8 ± 0.6 | +16.3 ± 0.6 | loss of ammonia |
| CC[C@]1(C)C[C@@]1(N)OC | 88.1 ± 2.1 | +2.2 ± 0.6 |  |
| C=O.C[C-]([NH3+])C1(C)CC1 | 89.0 ± 0.6 | +79.5 ± 0.7 | loss of formaldehyde |
| CC1CC1.COC(C)=N | 93.5 ± 0.7 | +9.2 ± 0.6 |  |
| C[C@H]1C[C@@]1(C)[C@@](C)(N)O | 111.3 ± 0.6 | -10.8 ± 0.6 |  |